Lowest calculated barriers found (electronic energies, gas phase; relative to separate molecules; machine-learned potential, ±0.1 eV)

C=C1OS1.ClC1=C2SCN2N1
  C=C([S-])OC1(Cl)N[N+]2=C1SC2   barrier 0.60 eV   ΔE -1.05 eV